Calculated reactions, lowest barriers found (gas phase, no zero-point energy; relative to the pair in contact; products in contact; closed-shell steps only; ±0.7 kcal/mol)

product, reaction energy, barrier (kcal/mol)

CC#[O+].O=C(O)CS(=O)(=O)Cl
C=C=O.O=S(=O)(Cl)CC(O)=[OH+]	+28.5	34.3
C=C=O.O=C(O)CS(=O)(=[OH+])Cl	+31.4	40.9
CC(=[OH+])O/C(O)=C\S(=O)(=O)Cl	+24.9	41.5
CC(=[OH+])OS(=O)(Cl)=CC(=O)O	+44.6	45.3

---

CC#[O+].CC(=O)OCS(=O)(=O)Cl
CC(=[OH+])CC(=O)OCS(=O)(=O)Cl	-3.6	63.8

---

C=C(C)CS(=O)(=O)Cl.CC#[O+]
C=C(C)CS(=O)(Cl)=[O+]C(C)=O	+4.1	35.6

---

O=S(=O)(Cl)CC1CCC1.[N-]=[N+]=[N-]
O=S([O-])(Cl)=CC1CCC1.[N-]=[N+]=N	+10.5	11.1
CCCC(C=S(=O)([O-])Cl)N=[N+]=[N-]	-6.1	68.8
C=S(=O)([O-])Cl.[N-]=[N+]=NC1CCC1	+20.7	82.7

---

NCCS(=O)(=O)Cl.[N-]=[N+]=[N-]
NCC=S(=O)([O-])Cl.[N-]=[N+]=N	+11.0	12.2
O=S([O-])Cl.[N-]=[N+]=NCCN	-20.0	20.4
[Cl-].[N-]=[N+]=NOS(=O)CCN	+41.9	46.5

---

CS(=O)(=O)Cl.[N-]=[N+]=[N-]
C=S(=O)([O-])Cl.[N-]=[N+]=N	+8.4	9.7
CN=[N+]=[N-].O=S([O-])Cl	-21.1	18.1
CS(=O)(=O)N=[N+]=[N-].[Cl-]	-13.8	31.5
CS(=O)ON=[N+]=[N-].[Cl-]	+42.7	46.1

---

CC#CCS(=O)(=O)Cl.[BH4-]
B.CC#CC[SH](=O)=O.[Cl-]	+0.7	12.3
CC#CC[SH](=O)=O.[BH3-]Cl	-35.5	15.7
B.CC#CC.O=S([O-])Cl	-25.8	19.4
B.CS(=O)(=O)Cl.[C-]#CC	+42.9	69.5

---

O=S(=O)(Cl)CC1CCC1.[BH4-]
B.O=[SH](=O)CC1CCC1.[Cl-]	-1.4	11.9
B.CC1CCC1.O=S([O-])Cl	-22.4	23.2
B.C=CCCC.O=S([O-])Cl	-24.3	45.8
O=S1(=O)CCCCC1.[BH3-]Cl	-63.1	57.8
B.C1CCC1.C=S(=O)([O-])Cl	+20.1	79.1